Calculated relative energies of isomers, kcal/mol (electronic energies, gas phase; best shapes found; ±0.5 kcal/mol)

isomer,energy
C=NCCC/C(CN)=N/C,0.0
C=N/C(=C\CCNC)CN,5.3
CN1CCC=C(CN)N1C,7.0
C=C/C=C(/CN)N(C)NC,26.7

isomer,energy
CCC(=O)CON,0.0
CC/C(O)=C/ON,6.1
C/C=C(\O)CON,7.5
CCC1(O)CON1,9.6
CC/C(O)=C\ON,10.3

isomer,energy
C=N/C=C\C=S,0.0
C1=CC2CN2S1,6.8
C1=CCN=[S+][CH-]1,7.4
S=CCC1C=N1,24.2

isomer,energy
C=C/C(N)=C\COC(C)S,0.0
C[C@@H](S)OC[C@@H]1CC=C1N,6.8
CC(S)OCCCC=C=N,8.1